Isomers by computed energy, kcal/mol (gas phase, no zero-point energy; best shapes found; ±0.8 kcal/mol)

CC1(C)[C@H](O)CCN[C@H]1CN < CC(C)(/C=C\N)C(O)CCN < CCNC(CN)C(C)(C)C=O < C=N[C@@H](CN)C(C)(C)[C@@H](C)O < CC1(C)[C@H](O)[CH-]C[NH2+][C@H]1CN
0, 10, 14, 18, 62